Computed reactant, transition state and product (gas phase, electronic energies; machine-learned potential, ±0.6 kcal/mol)

FC1=CNC(F)(Cl)N1 → Cl.Fc1c[nH]c(F)n1 (loss of hydrogen chloride)

Reactant (Å):
F 1.6 1.2 1.6
C 0.7 0.7 0.7
C -0.1 1.3 -0.1
N -0.6 0.3 -1.0
C -0.2 -0.9 -0.4
F 0.1 -1.8 -1.4
Cl -1.6 -1.8 0.5
N 0.9 -0.6 0.4
H -0.4 2.4 -0.2
H -1.6 0.4 -1.2
H 1.0 -1.3 1.2

Transition state (Å), 14.7 kcal/mol above it:
F 1.4 1.2 1.7
C 0.7 0.7 0.7
C -0.2 1.3 -0.1
N -0.6 0.3 -1.0
C -0.0 -0.8 -0.6
F -0.2 -1.9 -1.3
Cl -1.3 -1.9 1.5
N 0.9 -0.6 0.3
H -0.5 2.4 -0.2
H -1.3 0.4 -1.7
H 0.8 -1.3 1.1

Product (Å), at -12.6 kcal/mol:
F 0.7 1.3 1.8
C 0.3 0.9 0.7
C -0.1 1.6 -0.4
N -0.5 0.6 -1.3
C -0.3 -0.6 -0.7
F -0.6 -1.7 -1.3
Cl 0.7 -3.1 2.4
N 0.2 -0.5 0.5
H -0.2 2.6 -0.6
H -0.9 0.7 -2.3
H 0.5 -2.0 1.7

Changing bonds at start, saddle and product (Å; atoms numbered as listed): C5–Cl7 1.85, 2.73, 4.09; N8–H11 1.01, 1.04, 1.96; Cl7–H11 2.74, 2.22, 1.29